Isomers, calculated energies in kJ/mol (gas phase, electronic energies; best shapes found; machine-learned potential, ±3 kJ/mol)

| isomer | energy |
|---|---|
| O=C(O)Cc1cccnc1 | 0 |
| O=C1CC2=CN=CCC2O1 | 107 |
| O=C1C[C@@H]2C=CC=N[C@H]2O1 | 120 |

| isomer | energy |
|---|---|
| COC(=N)C(C)C(C)C | 0 |
| C=C(C(C)C)C(N)OC | 71 |
| COC/C(=C\N)C(C)C | 79 |

| isomer | energy |
|---|---|
| CC(F)(Br)C(N)=S | 0 |
| C[C@@]1(N)S[C@]1(F)Br | 77 |
| CS/C(N)=C(\F)Br | 106 |
| C[SH+]/C([NH-])=C(\F)Br | 348 |

| isomer | energy |
|---|---|
| CS(=O)c1cccnc1 | 0 |
| O=S1CC12C=CC=NC2 | 113 |
| [CH2-][S+](O)c1cccnc1 | 121 |
| C=S(=O)=C1C=CC=NC1 | 290 |
| C[S+]1OC2C=C[C-]1C=N2 | 294 |